Calculated reaction path (gas phase, electronic energies; ±2 kcal/mol)

N#CC1=C=C[C]O1 → N#CC#CC=C=O (ring opening)

8
reactant, positions in Å
N 2.54 -1.91 0.17
C 1.63 -1.20 0.12
C 0.51 -0.34 0.06
O 0.67 1.00 0.24
C -0.60 1.45 0.11
C -1.61 0.58 -0.15
C -0.82 -0.58 -0.17
H -2.66 0.77 -0.28

8
transition state, 26.5 kcal/mol above the reactant
N 2.76 -1.72 -0.02
C 1.72 -1.19 -0.03
C 0.51 -0.54 -0.03
O 0.66 1.23 0.22
C -0.54 1.57 0.17
C -1.53 0.67 -0.02
C -0.79 -0.56 -0.13
H -2.59 0.81 -0.08

8
product, -72.3 kcal/mol relative to the reactant
N 1.82 -3.34 -0.31
C 1.21 -2.36 -0.22
C 0.48 -1.20 -0.12
O 0.15 3.20 0.44
C -0.34 2.17 0.27
C -0.93 1.00 0.07
C -0.16 -0.18 -0.03
H -2.01 0.99 -0.01

Changing bonds at start, saddle and product (Å; atoms numbered as listed): C3–O4 1.36, 1.80, 4.45